[3,3] sigmatropic shift: 8 computed examples (electronic energies, gas phase; machine-learned potential)

barrier, reaction energy in kJ/mol
C=CC(N)SC#N>>N/C=C/CN=C=S  61 ± 2  -27 ± 2
C=CC(C#CC)SC#N>>CC#C/C=C\CN=C=S  91 ± 3  -33 ± 3
C=CC(C=O)SC#N>>O=C/C=C\CN=C=S  94 ± 2  -30 ± 2
C=CC(CC#N)SC#N>>N#CC/C=C/CN=C=S  102 ± 3  -22 ± 3
C=CC(SC#N)C(F)F>>FC(F)/C=C\CN=C=S  109 ± 3  -10 ± 3
C=CC(CO)SC#N>>OC/C=C/CN=C=S  109 ± 2  -9 ± 2
C=CC(O)Oc1ccccc1>>O=C1C=CC=CC1C/C=C/O  151 ± 2  52 ± 2
C=CCC(O)C=C>>C=CCC/C=C/O  195 ± 1  -5 ± 1